Calculated reactions, lowest barriers found (gas phase, no zero-point energy; closed-shell steps only; ±0.9 kcal/mol)

Reactions of CS/C=C\C=C\c1ccc(C)cc1
  Cc1ccc(C(C)/C=C\C=S)cc1   barrier 58.8 kcal/mol; ΔE 2.6 kcal/mol  ([1,5] shift of a group)